Computed reactions, easiest found (gas phase, no zero-point energy; products apart; closed-shell steps only; machine-learned potential)

reaction, reaction energy, barrier (kcal/mol)
C#CCCCC(Cl)c1ccco1 >> C#CCCC/C=C1/C=CC(Cl)O1  +11 ± 1  51 ± 1
C#CCCCC(Cl)c1ccco1 >> C#CC[C@@H]1C[C@H](Cl)[C@]12C=CCO2  +20 ± 1  79 ± 1
C#CCCCC(Cl)c1ccco1 >> C#CCC[C@@H]1[C@@H](Cl)[C@]12C=CCO2  +33 ± 1  84 ± 1
C#CCCCC(Cl)c1ccco1 >> C#CCCCC(Cl)C(=O)C=C=C  +29 ± 1  93 ± 1
C#CCCCC(Cl)c1ccco1 >> C#CCCCC(Cl)C=C=CC=O  +30 ± 1  94 ± 1
COC(=O)C(Cl)CCC(F)F >> COC(=O)/C=C/CC(F)F.Cl  +14 ± 1  62 ± 1
COC(=O)C(Cl)CCC(F)F >> COC(=O)C(Cl)C/C=C\F.F  +21 ± 1  69 ± 1
COC(=O)C(Cl)CCC(F)F >> C=CC(F)F.CO/C(O)=C/Cl  +53 ± 1  73 ± 1
COC(=O)C(Cl)CCC(F)F >> COC(CCC(F)F)C(=O)Cl  +12 ± 1  82 ± 1
COC(=O)C(Cl)CCC(F)F >> C=O.O=CC(Cl)CCC(F)F  +34 ± 1  83 ± 1
COC(=O)C(Cl)CCCC(=O)O >> CO[C@@]1(O)OC(O)=CCC[C@@H]1Cl  +34 ± 1  50 ± 1
COC(=O)C(Cl)CCCC(=O)O >> C=C(O)O.C=CC(Cl)C(=O)OC  +52 ± 1  72 ± 1
COC(=O)C(Cl)CCCC(=O)O >> CO/C(O)=C(\Cl)CCCC(=O)O  +24 ± 1  74 ± 1
COC(=O)C(Cl)CCCC(=O)O >> COC(=O)C(Cl)CCC=C(O)O  +26 ± 1  76 ± 1
COC(=O)C(Cl)CCCC(=O)O >> CCCC(Cl)C(=O)OC.O=C=O  -5 ± 1  80 ± 1
COC(=O)C(Cl)CCCC(=O)O >> COC(=O)C(Cl)CCC=C=O.O  +38 ± 1  83 ± 1
COC(=O)C(Cl)CCCC(=O)O >> CO[C@@H]1O[C@H](CC(=O)O)C[C@H]1Cl  +13 ± 1  104 ± 2
COC(=O)C(Cl)CCCC(=O)O >> C=O.O=C(O)CCCC(Cl)[C]O  +81 ± 1  109 ± 1